Hydrogen transfer between molecules, calculated reaction energy and barrier (gas phase, no zero-point energy; relative to separate molecules; products in contact; closed-shell steps only; ±9 kJ/mol)

reaction energy, barrier in kJ/mol
O=NCC(=O)Cl.SN1CCCN1 → O=[NH+]CC(=O)Cl.[S-]N1CCCN1: -24, 68
C/N=C1\CCN1.NC(=S)C#CF → C=NC1=[NH+]CC1.NC([S-])=C=CF: 134, 140
N=C1CCSS1.O=[S+]/C=C(/Br)O[O-] → N=C1CC=[S+]S1.[O-]S/C=C(/Br)OO: 84, 155
C1=NC=NCN1.CNOCC=O → C1=NC=[NH+]CN1.C[N-]OCC=O: 169, 172
C=CC(S)=C=N.CC1=C2PN2N=C1F → C=C/C(S)=C/[NH-].C=C1C(F)=N[N+]2=[PH]=C12: 121, 197
C=CC(S)=C=O.C[C@@H]1S[C@H]1O → C=C/C(S)=C/[O-].CC1[S+]=C1O: 189, 222